Easiest reactions found, calculated (electronic energies, gas phase; closed-shell steps only)

Start: CCC(=S)/C=N/C
→ CCC(S)=C=NC: ΔE = +13.2 ± 0.5 kcal/mol   activation energy 64.0 ± 2.1 kcal/mol
→ C/C=C(S)/C=N/C: ΔE = +4.1 ± 0.5 kcal/mol   activation energy 64.1 ± 0.5 kcal/mol
→ C=N/C=C(/S)CC: ΔE = +4.4 ± 0.5 kcal/mol   activation energy 65.0 ± 0.5 kcal/mol
→ C=[NH+]/C=C(/[S-])CC: ΔE = +18.4 ± 0.5 kcal/mol   activation energy 66.2 ± 0.6 kcal/mol

Start: C=N/N=N/C#CN(C)C
→ CN(C)C#CN1CN=N1: ΔE = +8.4 ± 0.6 kcal/mol   activation energy 30.9 ± 0.6 kcal/mol
→ C=N/N=N/C(C)=C=NC: ΔE = -26.6 ± 0.7 kcal/mol   activation energy 70.1 ± 2.1 kcal/mol